Isomers by computed energy, kJ/mol (gas phase, electronic energies; best shapes found; ±3 kJ/mol)

isomer,energy
C=C1CC(C)/C1=N/CF,0
C=N/C(=C\C)C(=C)CF,3
C=NC1=C(CF)CC1C,23
C/N=C1\C(CF)=CC1C,24
C=CCC(=C=NC)CF,42
C/N=C1/[C@@]2(CF)C[C@@]12C,109

---

isomer,energy
CC(C=N)C(O)(O)C[SiH3],0
C/C(=C/N)C(O)(O)C[SiH3],13
CC1(CN)[SiH2]CC1(O)O,14

---

isomer,energy
C=C/C=C(\C)C(C)=O,0
C=C(C(C)=O)C1CC1,51
C=C(O)C(=C)C1CC1,95
CC1=C(C2CC2)CO1,161
CC1(O)CC1=C1CC1,237

---

isomer,energy
O=C1CC(C(=O)Cl)O1,0
O=C=COC(=O)CCl,87
O=C(Cl)C1C=C(O)O1,122